Addition, calculated barrier and reaction energy (gas phase, electronic energies; relative to separate molecules; closed-shell steps only; machine-learned potential)

(barrier, reaction energy; kJ/mol)
- C#N.OC1=CC1 → C=NC1C=C1O: 162 ± 2, -26 ± 2
- C=CC=C.OCC1=CC1 → C/C=C\CC1C=C1CO: 233 ± 2, -96 ± 2
- CCC1=CC1.Oc1ccccc1 → CCC1(Oc2ccccc2)CC1: 166 ± 2, -167 ± 2
- C1=CC1.CBC → CB(C)C1CC1: -9 ± 2, -271 ± 2
- COc1ccc(C2=CC2)cc1.[SiH4] → COC1=CC([SiH3])C(=C2CC2)C=C1: 161 ± 9, -59 ± 4
- NC1=CC1.[SiH4] → N[C@H]1C[C@@H]1[SiH3]: 163 ± 2, -216 ± 2
- COc1ccc(C2=CC2)cc1.F → COc1ccc(C2(F)CC2)cc1: 160 ± 4, -134 ± 4
- NC(=O)C1=CC1.NO → NOC1(C(N)=O)CC1: 162 ± 2, -190 ± 2
- C=CO.OCC1=CC1 → O=CCC1(CO)CC1: 74 ± 1, -250 ± 1
- FC(F)(F)OC1=CC1.c1cc[nH]c1 → FC(F)(F)OC1=C(C2CC=CN2)C1: 305 ± 4, -7 ± 4
- C=C(C)P(C)Cl.N#COC(N)F → CP(Cl)C(C)(C)NC(F)OC#N: 245 ± 4, -65 ± 4
- CS(=O)C1=CC1.c1c[nH]cn1 → CS(=O)C1=CC1C1CNC=N1: 144 ± 3, -28 ± 3
- C1=C(c2ccco2)C1.C=CO → C=CO[C@H]1C=CO[C@@H]1C1=CC1: 250 ± 2, 26 ± 2
- BO.FC1=CC1 → OB[C@H]1C[C@@H]1F: 32 ± 2, -281 ± 2
- Cl.NC1=CC1 → NC1(Cl)CC1: 16 ± 1, -174 ± 1